Computed reactions, easiest found (gas phase, no zero-point energy; products apart; closed-shell steps only; from a machine-learned potential)

Start: CCC(C)(S)[SiH2]CS
- CC[C@H](C)[Si@@H](S)CS: barrier 239 ± 2 kJ/mol, reaction energy -107 ± 2 kJ/mol
- C=C(CC)[SiH2]CS.S: barrier 273 ± 2 kJ/mol, reaction energy 86 ± 2 kJ/mol
- CC[C@](C)(S)[Si@H](C)S: barrier 283 ± 2 kJ/mol, reaction energy -126 ± 2 kJ/mol
- C/C=C(\C)S[SiH2]CS.[H][H]: barrier 296 ± 2 kJ/mol, reaction energy 70 ± 2 kJ/mol
- CCC(C)(S)C[SiH2]S: barrier 298 ± 9 kJ/mol, reaction energy -83 ± 2 kJ/mol
- C=S.CCC(C)([SiH3])S: barrier 315 ± 2 kJ/mol, reaction energy 147 ± 2 kJ/mol
- CCC(C)([SiH2]C)SS: barrier 328 ± 9 kJ/mol, reaction energy -37 ± 2 kJ/mol
- CC.CC(=S)[SiH2]CS: barrier 350 ± 9 kJ/mol, reaction energy 84 ± 2 kJ/mol
- CCC(CS)[SiH2]CS: barrier 358 ± 2 kJ/mol, reaction energy 7 ± 2 kJ/mol